Computed reactions, easiest found (electronic energies, gas phase; reactants and products apart; closed-shell steps only; from a machine-learned potential)

Reactions of CNNCOCOC
1. C=N.COCOCN; energy change -4.5 ± 0.6 kcal/mol, barrier 74.5 ± 0.6 kcal/mol


Reactions of O=C1[C@H]2C[C@]1(Cl)C=N2
1. ClC1=CN=CC1.[C-]#[O+]; energy change -17.8 ± 0.6 kcal/mol, barrier 13.4 ± 0.6 kcal/mol  (retro-[4+1] cycloaddition)
2. O=C1C(Cl)=CN2CC12; energy change -6.3 ± 0.6 kcal/mol, barrier 31.3 ± 0.6 kcal/mol  ([1,3] shift of a group)
3. O=C1C=NC=C(Cl)C1; energy change -23.1 ± 0.6 kcal/mol, barrier 54.8 ± 0.6 kcal/mol


Reactions of CNC(C)(C#CCOC)OC
1. C=C=CC(C)(NC)OC.C=O; energy change 7.8 ± 0.8 kcal/mol, barrier 48.1 ± 0.8 kcal/mol  (loss of formaldehyde)
2. C=O.CNC(C)=C=CCOC; energy change 10.4 ± 0.8 kcal/mol, barrier 50.0 ± 0.8 kcal/mol  (loss of formaldehyde)
3. COC/C=C1/N(C)C1(C)OC; energy change 4.0 ± 0.8 kcal/mol, barrier 90.1 ± 0.8 kcal/mol


Reactions of C1OC2=C(N2)O1.CC1SNC1=O
1. CC1C(=O)N[S+]1C1=C([NH-])OCO1; energy change -88.9 ± 0.9 kcal/mol, barrier -3.5 ± 0.8 kcal/mol


Reactions of C=C/C(=C/OC)C(C)O
1. CC=C=COC.CC=O; energy change 29.0 ± 0.4 kcal/mol, barrier 60.0 ± 0.4 kcal/mol  (loss of acetaldehyde)
2. C=CC(C=C)=COC.O; energy change 13.9 ± 0.4 kcal/mol, barrier 70.8 ± 0.4 kcal/mol  (loss of water)
3. C=C[C@](C)(C=O)[C@H](C)O; energy change -17.5 ± 0.4 kcal/mol, barrier 79.2 ± 0.4 kcal/mol  ([1,3] shift of a group)
4. C=C[C@]1(COC)C[C@H]1O; energy change 14.7 ± 0.4 kcal/mol, barrier 80.4 ± 2.0 kcal/mol
5. C=C[C@]1(COC)O[C@H]1C; energy change 14.3 ± 0.4 kcal/mol, barrier 80.5 ± 0.5 kcal/mol
6. C=C/C=C/OC.CC=O; energy change 12.6 ± 0.4 kcal/mol, barrier 85.3 ± 0.4 kcal/mol  (loss of acetaldehyde)


Reactions of N=C(CF)CCO
1. C=C(N)CF.C=O; energy change 22.2 ± 0.5 kcal/mol, barrier 43.7 ± 0.5 kcal/mol  (loss of formaldehyde)
2. NC1(CF)CCO1; energy change 7.3 ± 0.5 kcal/mol, barrier 62.0 ± 0.5 kcal/mol
3. C=CC(=N)CF.O; energy change 11.4 ± 0.5 kcal/mol, barrier 67.4 ± 0.5 kcal/mol  (loss of water)
4. CF.N#CCCO; energy change 7.9 ± 0.5 kcal/mol, barrier 85.5 ± 0.5 kcal/mol  (loss of fluoromethane)
5. N/C(=C/CO)CF; energy change 4.5 ± 0.5 kcal/mol, barrier 90.0 ± 0.5 kcal/mol  ([1,3] hydrogen shift)
6. C=O.CC(=N)CF; energy change 18.9 ± 0.5 kcal/mol, barrier 93.0 ± 0.5 kcal/mol  (loss of formaldehyde)
7. CC(O)C(=N)CF; energy change -3.6 ± 0.5 kcal/mol, barrier 102.1 ± 0.5 kcal/mol